Easiest computed reactions found for CBr, by partner (gas phase, no zero-point energy; relative to separate molecules; closed-shell steps only; from a machine-learned potential)

barrier and reaction energy in kcal/mol
methyl azide → CN/N=N\CBr   51.3 ± 0.4   -8.3 ± 0.4
isoprene → CC(C)=CCCBr   54.0 ± 2.1   -22.6 ± 0.5
1,3-butadiene → C/C=C\CCBr   56.2 ± 2.0   -22.4 ± 0.4
1-methoxybutadiene → C/C=C\C(CBr)OC   56.7 ± 2.1   -19.8 ± 0.6
formic acid → COC(O)Br   64.9 ± 0.4   8.5 ± 0.3